Loss of carbon dioxide, calculated barrier and reaction energy (gas phase, no zero-point energy; products apart; closed-shell steps only; machine-learned potential, ±3 kJ/mol)

barrier, reaction energy in kJ/mol
- C/C(=N\C=O)N(C)C(=O)O → C/N=C(\C)NC=O.O=C=O: 13, -19
- C[N+](=O)/C=C(/[O-])O → O=C=O.[CH]N(C)O: 118, 122
- NC/C=N/C(N)OC(N)=O → N/C=N\C(N)CN.O=C=O: 169, -26
- CCSC(C)(OC)C(=O)O → CCSC(C)OC.O=C=O: 325, -38